Isomers by computed energy, eV (gas phase, no zero-point energy; best shapes found; from a machine-learned potential, ±0.02 eV)

isomer,energy
C[C@H]1CC[C@](O)(Cl)O1,0.00
CC(O)CCC(=O)Cl,0.01
O[C@H]1CC[C@](O)(Cl)C1,0.20
CC(O)C/C=C(\O)Cl,0.73

---

isomer,energy
NC#C/C(S)=C\CP,0.00
N=CC#CC(S)CP,0.05
NC=C=C1SC1CP,0.17

---

isomer,energy
C=C(CC)C(=C=O)CF,0.00
C=CCCC(=C=O)CF,0.26
O=C1[C@H](CF)[C@H]2CC[C@@H]12,0.35
O=C=C(CF)C1CCC1,0.37

---

isomer,energy
CCC(=O)/C=C\Cl,0.00
C=C(/C=C\Cl)OC,0.89
COC1=CC(Cl)C1,1.00
COC1=C(CCl)C1,2.35

---

isomer,energy
C=CC(=S)C(O)F,0.00
C=C/C(S)=C(/O)F,0.02
OC(F)C1=CCS1,0.22
C[C@H]1O[C@H](F)C1=S,0.54
C=C=C(S)C(O)F,0.67

---

isomer,energy
CC(C)(C)PCl,0.00
CC(C)CPCl,0.06
CC(C)PCCl,0.79